Calculated reactions (electronic energies, gas phase; relative to separate molecules; closed-shell steps only)

# CC1(C)OC(OCl)C1=S
  CC(C)(C#[S+])OC=O.[Cl-]   Ea = 31.0 ± 2.1 kcal/mol  (loss of chloride)
  CC1(C)O[C@]2(OCl)S[C@H]12   Ea = 47.6 ± 0.6 kcal/mol
  CC1(C)S[C@]12O[C@@H]2OCl   Ea = 47.9 ± 0.7 kcal/mol


# BrCOc1ccccc1
  Brc1ccccc1.C=O   Ea = 70.9 ± 0.7 kcal/mol  (loss of formaldehyde)
  O=CBr.c1ccccc1   Ea = 90.4 ± 2.1 kcal/mol
  BrC1OC12C=CCC=C2   Ea = 93.8 ± 0.7 kcal/mol


# FB(F)F.FC(F)(F)CBr
  F.FB(F)C(Br)C(F)(F)F   Ea = 68.1 ± 0.7 kcal/mol
  FB(F)Br.FCC(F)(F)F   Ea = 74.6 ± 0.7 kcal/mol
  FBF.FC(Br)C(F)(F)F   Ea = 113.3 ± 0.8 kcal/mol


# C1=CCC=C1.N#CCBr
  N=C(CBr)C1C=CC=C1   Ea = 33.6 ± 0.6 kcal/mol  (addition)
  BrC=C=NC1C=CCC1   Ea = 39.5 ± 0.6 kcal/mol  (addition)
  BrC/C=N/C1C=CC=C1   Ea = 43.9 ± 0.7 kcal/mol  (addition)
  BrC=C=NC1CC=CC1   Ea = 44.5 ± 0.7 kcal/mol  (addition)


# C=P(C)(C)C.OCCCBr
  CP(C)(C)(C)OCCCBr   Ea = -0.6 ± 0.7 kcal/mol  (addition)
  C.C=P(C)(C)OCCCBr   Ea = 64.9 ± 0.7 kcal/mol
  CP(C)(C)(O)CCCCBr   Ea = 66.0 ± 0.7 kcal/mol


# CC[C@H]1O[C@@H]1F
  CCC(F)C=O   Ea = 55.1 ± 0.4 kcal/mol
  C/C=C/C(O)F   Ea = 60.0 ± 0.4 kcal/mol
  C/C=C\C(O)F   Ea = 60.2 ± 0.4 kcal/mol
  CCCC(=O)F   Ea = 65.3 ± 2.1 kcal/mol
  CCC(=O)CF   Ea = 65.5 ± 2.0 kcal/mol


# C[C@]1(NN)O[C@H]1P
  C/C(=N\N)C(O)P   Ea = 24.9 ± 0.5 kcal/mol
  CC(O)(C=P)NN   Ea = 44.8 ± 0.5 kcal/mol
  CC(=O)C=[PH2]NN   Ea = 50.9 ± 0.6 kcal/mol


# CSCBr
  Br.C=[S+][CH2-]   Ea = 51.2 ± 0.3 kcal/mol  (loss of hydrogen bromide)
  CCSBr   Ea = 72.7 ± 0.6 kcal/mol
  C=S.CBr   Ea = 82.1 ± 2.0 kcal/mol  (loss of bromomethane)